[1,3] shift of a group, calculated barrier and reaction energy (gas phase, no zero-point energy; closed-shell steps only; from a machine-learned potential)

(barrier, reaction energy; kcal/mol)
- O=C[Si]1(O)C/C1=C/[SiH3] → C=C1[C@@H]([SiH3])[Si@]1(O)C=O: 22.8 ± 0.6, -4.0 ± 0.6
- CN(C=S)C(=S)N=O → C/N=C(\N=O)SC=S: 36.1 ± 2.1, 10.5 ± 2.1
- COC(F)N=C=S → COC(=S)/N=C/F: 50.1 ± 0.5, 4.9 ± 0.5
- CCC(Br)(C#CCl)N=O → CCC(=C=C(Cl)Br)N=O: 49.2 ± 2.1, -5.2 ± 0.6
- C=NC1(OC(=O)F)CO1 → O=C(F)OC1=NCOC1: 53.7 ± 0.6, -23.6 ± 0.6
- C#CSC(F)=S → FC(=S)C=C=S: 52.7 ± 0.5, -23.1 ± 0.4
- C=C(C)N1CC1O → CC1=NC(O)CC1: 51.3 ± 2.1, -38.1 ± 0.5
- CSCC#CCN → C=C=C(CN)SC: 56.7 ± 0.5, -1.5 ± 0.5
- C[C@@]12C=C[C@@H]1CO2 → CC1=C[C@@H]2OC[C@H]12: 50.0 ± 0.7, 0.9 ± 0.3
- COC#CC(C)C(F)(F)Cl → CC(=C=O)C(C)C(F)(F)Cl: 64.4 ± 0.7, -40.9 ± 0.7